Calculated relative energies of isomers, kcal/mol (electronic energies, gas phase; best shapes found; ±0.6 kcal/mol)

isomer,energy
CCN(C)C(=N)CC=O,0.0
CCN(C)C1=CCON1,46.0
C=C/C(=[NH+]\[O-])N(C)CC,52.5
C=CC1(N(C)CC)NO1,58.4
CCN(C)[C@H]1[C@H]2CON21,79.9
CCN(C)C1=CC[OH+][N-]1,89.0

---

isomer,energy
CCC1(Cl)CCN=C(C)O1,0.0
C=C1NCCC(Cl)(CC)O1,14.6
C=C1NCCC(C)(CCl)O1,19.0
C=CC(Cl)(CC)OC(C)=N,23.1
C=NC(=C)OC(C)(Cl)CC,33.6

---

isomer,energy
C=CC[C@H](C)[C@@H]1SC=NS1,0.0
C[C@@H]1C[C@@H]([C@@H]2SC=NS2)C1,2.2
C=CC/C(C)=C\S/C=N\S,22.2
C=CCC(C)C1=[S+]C[N-]S1,28.1
C=CCC(C)/C=[S+]\N=C/[S-],32.9
CC1CC(C)[S+]2C=NS[C-]12,41.4

---

isomer,energy
C=C[C@H](O)C1=NC[C@@H](Cl)C1,0.0
C=CC/N=C(\Cl)C(O)C=C,19.1
C=C/C=N/[C@]1(Cl)[C@@H](C)[C@@H]1O,23.2
C=C/C=N/[C@@]1(Cl)[C@@H](C)[C@H]1O,23.6

---

isomer,energy
CNC(N)C(=O)O,0.0
COC(=O)C(N)N,4.4
COC(O)=C(N)N,28.5
CO[C@]1(O)N[C@@H]1N,38.7

---

isomer,energy
CN1C=C(Br)CCS1,0.0
C/N=C/C(Br)CC=S,4.3
CN/C=C(/Br)CC=S,8.3

---

isomer,energy
CSC1=CC(C)C(=N)P1C,0.0
CC/C=C(/SC)P(C)C#N,1.7
CP/C(=C\C(C)C#N)SC,5.4
C/P=C(/C=C(/C)C=N)SC,17.7

---

isomer,energy
OC1C=CCN=C1,0.0
ON1C=CC=CC1,32.6
C=C/C=C\C=N\O,33.8

---

isomer,energy
C=CC(=C=C(N)N)CC,0.0
CC/C(C#CN)=C/CN,8.8
CCC1=CCNC1[C]N,11.6

---

isomer,energy
O=C=N[SiH2]/C(Cl)=C/Br,0.0
N#CO/C(Cl)=C/[SiH2]Br,30.9
N#CO/C(=C/Br)[SiH2]Cl,31.2
N#CO[C@]1(Cl)[SiH2][C@H]1Br,82.1